Isomers by computed energy, kcal/mol (gas phase, no zero-point energy; best shapes found; machine-learned potential)

C=C=C(F)/C=C/C < C=CC=C=CCF < C/C=C/C#CCF < CCC=C=C=CF
0.0, 0.2 ± 0.5, 0.3 ± 0.5, 11.1 ± 0.5

---

C=C(CC)C(=N)[SiH2]S < CCC1=CN([SiH2]S)C1 < CCC1([SiH2]S)C=NC1 < CCC1=C([SiH2]S)NC1 < CCC1C[NH+]=C1[SiH2][S-]
0.0, 3.9 ± 0.6, 12.9 ± 0.6, 16.7 ± 0.6, 16.8 ± 0.6

---

C[C@@H]1CC[Si@H]([SiH3])O1 < CC1CC[SiH2][SiH2]O1 < CC1([SiH3])CC[SiH2]O1 < CC(=O)CC[SiH2][SiH3] < C=C(O)CC[SiH2][SiH3]
0.0, 0.3 ± 0.5, 4.9 ± 0.5, 30.3 ± 0.5, 42.3 ± 0.5

---

Cc1ccc([SiH2]C[SiH3])cc1 < CC1=CC2[SiH2]C[SiH2]C2=CC1 < C=C1C=CC([SiH2]C[SiH3])C=C1 < CC1=CCC2=CC1[SiH2]C[SiH2]2 < [SiH3]C[SiH2]C1=C[C@@H]2C[C@@H]2C=C1 < CC1=C[C@@H]2[C@H](C=C1)[Si@@H]2C[SiH3]
0.0, 10.7 ± 0.7, 26.6 ± 0.7, 34.4 ± 0.8, 37.4 ± 0.7, 37.9 ± 0.7

---

C[SiH](Br)C=O < O=C[SiH2]CBr < O/C=[SiH]/CBr < [SiH2]=[O+][CH-]CBr
0.0, 40.5 ± 0.4, 65.9 ± 0.4, 67.9 ± 2.1

---

Cc1ccc(C[SiH2]CC(=O)O)cc1 < CC1=C[C@@H]2OC(=O)C[SiH2]C[C@H]2C=C1 < CC1=C[C@@H]2O[C@@H](O)C[SiH2]C=C2C=C1
0.0, 33.4 ± 0.9, 50.3 ± 0.9

---

C=C(C)C(=C=O)OC=O < O=C1CC2=C1OCOC2 < C=C1COCOC1=C=O
0.0, 12.2 ± 0.4, 21.4 ± 0.4

---

C[SiH2]C(N)=O < C[SiH2]C(=N)O < C/[SiH]=C(\N)O
0.0, 9.7 ± 0.3, 39.8 ± 0.4

---

CNCCC1=CC(=O)CS1 < C=NCCC1CC(=O)CS1 < CN1CCC12CC(=O)CS2 < CN1CCC12CC(O)=CS2
0.0, 5.3 ± 0.7, 11.1 ± 0.7, 22.2 ± 0.7

---

CC1C[SiH2]C1 < CC(C)=C[SiH3] < C=C(C)C[SiH3] < CC1(C)C[SiH2]1
0.0, 2.9 ± 0.3, 3.8 ± 0.3, 14.8 ± 0.3